Lowest calculated barriers found (electronic energies, gas phase; products apart; closed-shell steps only)

**C[C@@H](C[C@](C)(S)C=O)NO**

| product | reaction energy (kJ/mol) | barrier (kJ/mol) |
|---|---|---|
| C[C@@H](C[C@]1(C)S[C@H]1O)NO | 17 ± 3 | 174 ± 3 |
| C/C(S)=C\C(C)NO.C=O | 123 ± 3 | 323 ± 3 |
| C[C@H](O)NC[C@](C)(S)C=O | -137 ± 3 | 357 ± 3 |

**CC/C=C\P**

| product | reaction energy (kJ/mol) | barrier (kJ/mol) |
|---|---|---|
| CCC1CP1 | -19 ± 1 | 211 ± 8 |
| C/C=C\C=P.[H][H] | 124 ± 1 | 243 ± 2 |
| CCCC=P | -4 ± 1 | 268 ± 2 |
| C.C=CC=P | 65 ± 1 | 302 ± 2 |
| PCC1CC1 | 28 ± 1 | 353 ± 9 |

**CC[C@@]12N[C@]1(N)O2**

| product | reaction energy (kJ/mol) | barrier (kJ/mol) |
|---|---|---|
| CCC(=O)C(=N)N | -326 ± 2 | 26 ± 2 |
| CCC(=N)C(N)=O | -357 ± 2 | 48 ± 2 |